Easiest reactions found, calculated (gas phase, electronic energies; reactants and products apart; closed-shell steps only; from a machine-learned potential)

C=CC(CC)CC(=S)OC
1. C=C(OC)SC/C=C/CC; barrier 154 ± 3 kJ/mol; ΔE 70 ± 3 kJ/mol
2. C/C=C/CC(=S)OC.C=C; barrier 249 ± 3 kJ/mol; ΔE 106 ± 3 kJ/mol
3. C=CC(/C=C(/S)OC)CC; barrier 261 ± 3 kJ/mol; ΔE 80 ± 3 kJ/mol
4. CCC1C=C(OC)SCC1; barrier 286 ± 3 kJ/mol; ΔE -19 ± 3 kJ/mol
5. C=C(S)OC.C=C=CCC; barrier 305 ± 3 kJ/mol; ΔE 215 ± 3 kJ/mol
6. C=CC(C=C=S)CC.CO; barrier 328 ± 3 kJ/mol; ΔE 150 ± 3 kJ/mol
7. C=CC(CC)CC=S.C=O; barrier 357 ± 3 kJ/mol; ΔE 124 ± 3 kJ/mol
CC(NN)C(=O)CC=S
1. C/C=C(\O)CC=S.N=N; barrier 195 ± 3 kJ/mol; ΔE 116 ± 3 kJ/mol
2. C/C(NN)=C(/O)CC=S; barrier 207 ± 3 kJ/mol; ΔE 32 ± 3 kJ/mol
3. C[C@H](NN)C(=O)[C@H]1CS1; barrier 237 ± 3 kJ/mol; ΔE -5 ± 3 kJ/mol
4. CC(=N)C(=O)CC=S.N; barrier 248 ± 3 kJ/mol; ΔE -55 ± 3 kJ/mol
5. C/C=N/N.CC=S.[C-]#[O+]; barrier 284 ± 3 kJ/mol; ΔE 70 ± 3 kJ/mol
6. C/C(NN)=C(\O)CC=S; barrier 299 ± 3 kJ/mol; ΔE 45 ± 3 kJ/mol
7. C[C@H](NN)[C@@H]1C=CSO1; barrier 302 ± 9 kJ/mol; ΔE 64 ± 3 kJ/mol
OC1CCSO1.S=C=C1CS1
1. S=C(O[C@H]1CCSO1)[C@@H]1CS1; barrier 161 ± 3 kJ/mol; ΔE -167 ± 3 kJ/mol
2. S=C(O[C@H]1CCSO1)[C@H]1CS1; barrier 170 ± 3 kJ/mol; ΔE -157 ± 3 kJ/mol
3. S=C[C@]1(O[C@@H]2CCSO2)CS1; barrier 240 ± 3 kJ/mol; ΔE -106 ± 3 kJ/mol
SC1=C[S+]([c-]2cncc2Cl)C1
1. [S-]C1=C[S+](C2=C(Cl)C=NC2)C1; barrier 149 ± 3 kJ/mol; ΔE 12 ± 3 kJ/mol